Calculated reaction path (gas phase, electronic energies; ±0.9 kcal/mol)

Cc1ccc(C(C)O[N+](=O)[O-])cc1 → CC(=O)c1ccc(C)cc1.O=NO

Reactant (Å):
C -1.30 -1.36 -2.31
C -0.53 -1.65 -1.03
O 0.70 -2.26 -1.51
N 1.46 -2.87 -0.50
O 2.52 -3.26 -0.90
O 0.98 -2.94 0.60
C -0.25 -0.42 -0.22
C 0.67 0.52 -0.65
C 0.89 1.68 0.09
C 0.19 1.92 1.27
C 0.46 3.16 2.08
C -0.74 0.97 1.69
C -0.95 -0.19 0.96
H -2.26 -0.92 -2.05
H -0.75 -0.65 -2.92
H -1.46 -2.27 -2.88
H -1.06 -2.39 -0.43
H 1.23 0.35 -1.57
H 1.61 2.41 -0.26
H 1.20 2.96 2.85
H 0.83 3.96 1.46
H -0.45 3.50 2.58
H -1.29 1.14 2.61
H -1.66 -0.93 1.32

Transition state (Å), 44.0 kcal/mol above it:
C -1.59 -1.62 -1.92
C -0.24 -1.40 -1.24
O 0.81 -1.83 -1.88
N 1.29 -3.43 -0.73
O 2.18 -4.21 -0.82
O 0.39 -3.42 0.12
C -0.07 -0.18 -0.38
C 1.01 0.68 -0.59
C 1.17 1.81 0.20
C 0.28 2.10 1.23
C 0.49 3.30 2.11
C -0.80 1.24 1.44
C -0.97 0.11 0.64
H -2.41 -1.48 -1.23
H -1.69 -0.91 -2.74
H -1.63 -2.63 -2.33
H -0.22 -2.32 -0.35
H 1.72 0.46 -1.38
H 2.01 2.47 0.02
H 1.24 3.09 2.87
H 0.83 4.16 1.54
H -0.43 3.57 2.63
H -1.50 1.44 2.24
H -1.81 -0.54 0.82

Product (Å), at -33.4 kcal/mol:
C -1.44 -2.01 -0.72
C -0.12 -1.31 -0.55
O 0.92 -1.83 -0.93
N 2.15 -4.61 -2.53
O 2.19 -5.68 -3.03
O 0.88 -4.31 -2.06
C -0.10 0.04 0.07
C 1.12 0.71 0.20
C 1.16 1.97 0.76
C -0.00 2.60 1.21
C 0.06 3.98 1.80
C -1.21 1.93 1.08
C -1.27 0.66 0.52
H -1.94 -2.12 0.24
H -2.09 -1.43 -1.36
H -1.28 -2.99 -1.16
H 0.99 -3.41 -1.67
H 2.02 0.22 -0.15
H 2.11 2.49 0.85
H 0.79 4.02 2.61
H 0.37 4.71 1.05
H -0.91 4.28 2.20
H -2.12 2.40 1.42
H -2.22 0.16 0.43

Changing bonds at start, saddle and product (Å; atoms numbered as listed): C2–H17 1.09, 1.28, 2.63; O3–N4 1.40, 2.03, 3.45; O6–H17 2.35, 1.35, 0.98